Calculated reactions, lowest barriers found (gas phase, no zero-point energy; relative to separate molecules; products apart, ions in contact; closed-shell steps only; from a machine-learned potential, ±0.03 eV)

BCF.N=C1CCOS1

| product | barrier (eV) | reaction energy (eV) |
|---|---|---|
| BC1CC(=N)SO1.CF | 1.59 | 0.00 |
| N=C(CCO)[S+]1[BH2-]C1F | 2.29 | -1.15 |

C=NN1CC(CO)=CC1C

| product | barrier (eV) | reaction energy (eV) |
|---|---|---|
| C=N.CC1C=C(CO)C=N1 | 2.78 | -0.12 |
| C/C=C\C1(CO)CN=NC1 | 2.92 | -0.07 |
| [CH]NN1CC(CO)=CC1C | 3.62 | 1.85 |
| C=NN1CC(=C)C=C1C.O | 3.72 | 0.07 |

C#CCC/N=C(\N)[O-]

| product | barrier (eV) | reaction energy (eV) |
|---|---|---|
| C#CCC/N=C(\[NH-])O | 1.57 | 0.40 |
| C=NC(N)=O.[CH-]=C=C | 1.57 | 1.05 |
| [O-]C1=NCC[C-]=C[NH2+]1 | 1.87 | 1.49 |
| C#CC/C=N\[C-]=O.N | 2.08 | 1.63 |
| NCN=C=O.[CH-]=C=C | 3.29 | 1.30 |

C=NC/C(CC)=N/C

| product | barrier (eV) | reaction energy (eV) |
|---|---|---|
| CCC1C=NCN1C | 1.92 | -0.53 |
| C=N/C=C(\CC)NC | 2.49 | -0.16 |
| C/C=C1\CNCN1C | 2.52 | -0.41 |
| C=[NH+][CH-]/C(CC)=N/C | 2.88 | 0.69 |
| C=NC.CC=C=NC | 2.94 | 1.36 |
| C.C=NCC(=C)N=C | 3.57 | 0.92 |

CC(N)(CO)NC(N)=O

| product | barrier (eV) | reaction energy (eV) |
|---|---|---|
| CC(=N)CO.N=C(N)O | 1.76 | 1.30 |
| CC(N)(CO)[NH2+]C(=N)[O-] | 2.07 | 1.10 |
| CC(N)(CO)/N=C(\N)O | 2.11 | 0.51 |
| CC(N)(CO)N=C=O.N | 2.16 | 0.95 |
| C=C(N)CO.N=C(N)O | 2.32 | 1.54 |
| CC1(N)COC(=O)N1.N | 2.44 | 0.30 |

CC1=C(C)C1(C)C#N

| product | barrier (eV) | reaction energy (eV) |
|---|---|---|
| C=C=C(C)C(C)=C=N | 2.23 | 0.55 |
| CC#CC(C)(C)C#N | 3.15 | -0.41 |

FC1=COCN1.O=C=CCCF

| product | barrier (eV) | reaction energy (eV) |
|---|---|---|
| O/C(=C/CCF)C1OCN=C1F | 0.88 | -1.56 |
| O/C(=C/CCF)N1COC=C1F | 1.23 | -0.61 |
| O=C(CCCF)C1OCN=C1F | 1.28 | -2.00 |
| O=C(CCCF)N1COC=C1F | 1.53 | -1.63 |
| FCCC#COC1(F)COCN1 | 1.60 | -0.03 |
| O=C[C@H](CCF)[C@H]1OCN=C1F | 1.66 | -1.79 |
| O=C[C@H](CCF)[C@@H]1OCN=C1F | 1.73 | -1.82 |

C=C(F)C12[CH-][S+]1O2.OC12CN(C1)C2

| product | barrier (eV) | reaction energy (eV) |
|---|---|---|
| F[C@H](COC12CN(C1)C2)[C@]12[CH-][S+]1O2 | 2.68 | -0.47 |